[R]CC(=O)SC with bromide (loss of carbon monoxide): calculated barriers for 7 substituents R (gas phase, no zero-point energy; relative to the pair in contact; products in contact; closed-shell steps only; lowest routes found; from a machine-learned potential, ±0.6 kcal/mol)

R = cyclobutyl: CSC(=O)CC1CCC1.[Br-] → BrCC1CCC1.C[S-].[C-]#[O+]

| R | barrier (kcal/mol) | reaction energy (kcal/mol) |
|---|---|---|
| H | 61.7 | 48.0 |
| 2-hydroxyethyl | 62.5 | 45.2 |
| methyl | 63.2 | 44.7 |
| propargyl | 64.3 | 46.2 |
| cyclobutyl | 64.7 | 45.2 |
| fluoromethyl | 65.8 | 46.0 |
| difluoromethyl | 67.5 | 48.6 |